Computed reactions and their energies (electronic energies, gas phase; reactants and products apart; ±0.6 kcal/mol)

C[C@H]1OCO[O:1][C@@:2]1(N)[SH:3]>>CC(OCO[OH:1])[C:2](N)=[S:3]
broken O1–C2, S3–H4; formed O1–H4
ΔE = -1.9 kcal/mol

O=S(Cl)([CH2:1][SiH3])=[O:2].[CH2:3]=[PH:4]>>O=S(Cl)(=[CH:1][SiH3])[O:2][PH:4][CH3:3]
broken C1–H5; formed O2–P4, H5–C3
ΔE = 3.3 kcal/mol

O=[S:1](=O)(C[SiH3])[Cl:2].[CH2:3]=[PH:4]>>O=[S:1](=O)(C[SiH3])[CH2:3][PH:4][Cl:2]
broken S1–Cl2; formed S1–C3, Cl2–P4
ΔE = -40.2 kcal/mol

O=S(Cl)([CH2:1][SiH3])=[O:2].[CH2:3]=[PH:4]>>O=S(Cl)(=[CH:1][SiH3])[O:2][CH2:3][PH2:4]
broken C1–H5; formed O2–C3, H5–P4
ΔE = 24.4 kcal/mol

C=[PH:3].O=[S:1](Cl)(C[SiH3])=[O:2]>>C=[P:3][O:2][SH:1](=O)(Cl)C[SiH3]
broken P3–H4; formed S1–H4, O2–P3
ΔE = 31.0 kcal/mol

O=[S:1](Cl)(C[SiH3])=[O:2].[SH2:3]>>O=[S:1](Cl)(C[SiH3])([OH:2])[SH:3]
broken S3–H4; formed S1–S3, O2–H4
ΔE = 37.7 kcal/mol

O=[S:1](=O)(C[SiH3])[Cl:2].[SH2:3]>>O=[S:1](=O)(C[SiH3])[SH:3].[ClH:2]
broken S1–Cl2, S3–H4; formed S1–S3, Cl2–H4
ΔE = -1.2 kcal/mol

O=S(=O)(Cl)C[SiH3:1].[SH2:2]>>O=S(=O)(Cl)C[SiH2:1][SH:2].[H:3][H:4]
broken Si1–H3, S2–H4; formed Si1–S2, H3–H4
ΔE = -11.0 kcal/mol